Calculated reactions, lowest barriers found (gas phase, no zero-point energy; products apart)

reaction, barrier, reaction energy (eV)
N[C@]1(F)CC=C[C@H]2C[C@]21N=O -> F.N=C1CC=C[C@H]2C[C@@]12N=O | 1.84 ± 0.03 | +0.76 ± 0.03
N[C@]1(F)CC=C[C@H]2C[C@]21N=O -> N[C@]1(F)C[C@H]2C=CCC1=NO2 | 1.97 ± 0.09 | +0.45 ± 0.03
N[C@]1(F)CC=C[C@H]2C[C@]21N=O -> [O-][NH+]1NC2(F)CC=CC3CC312 | 2.28 ± 0.09 | +1.81 ± 0.03